Lowest calculated barriers found (gas phase, no zero-point energy; reactants and products apart)

**C=NCC(=O)C(C)(C)S**
→ CC1(C)SCNCC1=O: activation energy 31.6 ± 0.6 kcal/mol, ΔE -12.4 ± 0.6 kcal/mol
→ C#N.C=C(O)C(C)(C)S: activation energy 53.8 ± 0.7 kcal/mol, ΔE +10.3 ± 0.6 kcal/mol  (loss of hydrogen cyanide)
→ CC(C)(S)C1C=NCO1: activation energy 58.6 ± 0.7 kcal/mol, ΔE -5.7 ± 0.6 kcal/mol
→ C=[NH+]/C=C(\[O-])C(C)(C)S: activation energy 63.0 ± 0.6 kcal/mol, ΔE +10.1 ± 0.6 kcal/mol  ([1,2] hydrogen shift)
→ C=N/C=C(/O)C(C)(C)S: activation energy 64.6 ± 0.6 kcal/mol, ΔE +7.0 ± 0.6 kcal/mol  ([1,3] hydrogen shift)
→ C#[N+][CH2-].CC(C)(S)C=O: activation energy 71.3 ± 0.6 kcal/mol, ΔE +65.6 ± 0.6 kcal/mol
→ CN1CC(=O)C(C)(C)S1: activation energy 76.6 ± 0.6 kcal/mol, ΔE -4.2 ± 0.6 kcal/mol
→ C=NCC=O.CC(C)=S: activation energy 77.7 ± 2.1 kcal/mol, ΔE +24.9 ± 0.6 kcal/mol

---

**CC(O)(F)SS.OCC1NN1**
→ CC(=O)F.OCC1NN1.SS: activation energy 20.8 ± 0.8 kcal/mol, ΔE +5.6 ± 0.8 kcal/mol

---

**CC1=C(C)N(O)SN1**
→ CC1=NSNC1(C)O: activation energy 16.9 ± 0.6 kcal/mol, ΔE -45.4 ± 0.6 kcal/mol  ([1,3] shift of a group)
→ CC1=C(C)NS(O)=N1: activation energy 17.2 ± 0.6 kcal/mol, ΔE -23.4 ± 0.6 kcal/mol  ([1,2] shift of a group)

---

**OP1CCC1=S**
→ OP1SC12CC2: activation energy 40.0 ± 0.5 kcal/mol, ΔE -1.6 ± 0.4 kcal/mol
→ O[P-]CCC#[S+]: activation energy 47.9 ± 2.0 kcal/mol, ΔE +43.0 ± 2.1 kcal/mol  (ring opening)
→ SC12CCP1O2: activation energy 54.1 ± 0.4 kcal/mol, ΔE +15.8 ± 0.4 kcal/mol
→ OP1CC=C1S: activation energy 56.2 ± 0.4 kcal/mol, ΔE +1.0 ± 0.4 kcal/mol
→ O=PCCC=S: activation energy 64.4 ± 0.4 kcal/mol, ΔE -1.0 ± 0.4 kcal/mol
→ CCC1=[P+]([O-])S1: activation energy 65.4 ± 0.4 kcal/mol, ΔE -1.9 ± 0.4 kcal/mol